Calculated relative energies of isomers, eV (gas phase, no zero-point energy; best shapes found; ±0.02 eV)

NCC1=COCC1O  0.00
C=C1NCOCC1O  0.15
C/N=C1\COCC1O  0.23
O[C@@H]1COC[C@@]12CN2  0.71
COCC1(C=O)CN1  1.00
O=CCOCC1CN1  1.25
[CH2-]/[NH+]=C1\COCC1O  1.70

---

C=CC(=C=C(C)N)OC  0.00
CC/C=C(\C#CN)OC  0.31
COC1=C(C(C)=N)C1C  0.61